Calculated reactions (gas phase, electronic energies; closed-shell steps only; machine-learned potential)

**CCN1CCC1(Cl)CCl**
  CCN1CC/C1=C\Cl.Cl   barrier 1.11 ± 0.03 eV
  C=C(Cl)CCl.C=NCC   barrier 2.68 ± 0.09 eV
  CC/N=C(\CCl)CCCl   barrier 2.74 ± 0.03 eV
  CCNCC/C(Cl)=C/Cl   barrier 2.81 ± 0.03 eV
  CC[NH+]1CC/C1=C\Cl.[Cl-]   barrier 2.81 ± 0.03 eV
  C=C.CC/N=C(\Cl)CCl   barrier 2.91 ± 0.09 eV

* * *

**C=C1CC12[BH2-][O+]=CO2**
  C=C1CC1BOC=O   barrier 1.04 ± 0.03 eV
  C=C1CC12BOCO2   barrier 1.69 ± 0.02 eV

* * *

**C=NC[SiH2]C(N)=O**
  C=NC[SiH2]N.[C-]#[O+]   barrier 1.99 ± 0.02 eV
  C=NC[SiH2]C(=N)O   barrier 2.03 ± 0.02 eV
  C=NC/[SiH]=C(/N)O   barrier 2.56 ± 0.02 eV

* * *

**CC(=S)C1=NN(C)[SiH2]C1O**
  C/N=N/C(=C\[SiH2]O)C(C)=S   barrier 1.43 ± 0.03 eV
  C/C(S)=C1\N=[N+](C)[SiH-]C1O   barrier 2.50 ± 0.03 eV
  CC(=S)C1=C(O)[SiH2][NH+](C)[N-]1   barrier 2.77 ± 0.03 eV
  C=[N+]1N/C(=C(\C)[S-])C(O)[SiH2]1   barrier 3.12 ± 0.03 eV
  C[C@H]1SO[C@@H]2[SiH2]N(C)N=C12   barrier 3.69 ± 0.09 eV

* * *

**CCC#CCOC=N**
  C=C=C(CC)NC=O   barrier 1.55 ± 0.02 eV
  C=C=CCC.N=C=O   barrier 2.31 ± 0.02 eV
  CCC#CCO.[C-]#[NH+]   barrier 3.33 ± 0.02 eV
  CCC1=C=COC1N   barrier 4.22 ± 0.09 eV

* * *

**CNCOC(C)(O)S**
  C=O.CC(=O)S.CN   barrier 0.88 ± 0.02 eV
  CNCOC(C)=O.S   barrier 1.57 ± 0.03 eV
  CC(O)=S.CNCO   barrier 1.59 ± 0.02 eV
  CNCOC(C)=S.O   barrier 1.76 ± 0.02 eV
  C=NC.CC(O)(O)S   barrier 1.88 ± 0.02 eV

* * *

**C[C@H]1[C@@H]2CO[C@]2(O)[C@]1(C)N**
  C[C@H]1[C@H](CO)C(=O)[C@]1(C)N   barrier 1.68 ± 0.03 eV
  C=C[C@H](C)[C@@](C)(N)C(=O)O   barrier 1.77 ± 0.03 eV
  C=O.C[C@H]1C=C(O)[C@]1(C)N   barrier 2.34 ± 0.03 eV
  C[C@H]1CCOC(=O)[C@]1(C)N   barrier 2.88 ± 0.03 eV

* * *

**O=C(C#CF)C12CN1C2**
  C=NC(=C)C(=O)C#CF   barrier 1.60 ± 0.03 eV
  O=C(F)C#CC12CN1C2   barrier 2.50 ± 0.03 eV
  O=C1/C(=C\F)C12C=NC2   barrier 2.65 ± 0.09 eV

* * *

**FC1CCN=C(Br)C1**
  BrC1=NCCC=C1.F   barrier 2.68 ± 0.02 eV
  BrC1=NCC=CC1.F   barrier 2.73 ± 0.02 eV
  Br.FC1C=C=NCC1   barrier 2.92 ± 0.02 eV
  C=CF.C=NC(=C)Br   barrier 3.15 ± 0.02 eV
  C=CC(F)CC(=N)Br   barrier 3.50 ± 0.03 eV
  F[C@H]1CCN2[C@H]1[C@@H]2Br   barrier 3.51 ± 0.09 eV
  F[C@H]1CCN2[C@@H]1[C@H]2Br   barrier 3.51 ± 0.09 eV
  FC1CCN=C1CBr   barrier 3.72 ± 0.02 eV
  F[C@]12CCN1[C@@H](Br)C2   barrier 4.02 ± 0.09 eV
  C=N/C(Br)=C\C(C)F   barrier 4.80 ± 0.02 eV

* * *

**C=C(NNC)C(O)O**
  C=N.CC(=N)C(O)O   barrier 1.65 ± 0.03 eV
  C[N-]/[NH+]=C(\C)C(O)O   barrier 1.82 ± 0.03 eV
  C=C(C=O)NNC.O   barrier 1.87 ± 0.02 eV
  CNN[C@]1(C)O[C@H]1O   barrier 2.16 ± 0.02 eV
  CN/N=C(/C)C(O)O   barrier 2.45 ± 0.02 eV

* * *

**C/C=C1\C=C(C)CC(C)O1**
  C=CC/C(C)=C\C(=O)CC   barrier 2.32 ± 0.02 eV
  C=C(C)C=C=CC.CC=O   barrier 2.95 ± 0.02 eV
  C/C=C/C(C)=C\C(O)=C/C   barrier 3.15 ± 0.02 eV
  C/C=C1/O[C@H]2C[C@@H](C)[C@@H]1C2   barrier 3.16 ± 0.09 eV
  C[C@H]1C2=C[C@]1(C)C[C@@H](C)O2   barrier 3.68 ± 0.02 eV
  C=CC1=C[C@H](C)C[C@@H](C)O1   barrier 3.75 ± 0.02 eV

* * *

**CC(=C=S)C1CNC1**
  CC1=CCNCC1=S   barrier 2.69 ± 0.03 eV